[1,5] shift of a group, calculated barrier and reaction energy (gas phase, electronic energies; closed-shell steps only)

barrier, reaction energy in kcal/mol
O=C=NSN1CC1 | C=[N+]1CC([O-])=NS1 | 56.4 ± 0.5 | 10.7 ± 0.5
C=C/C=C(/C=O)CO | C=C(C=O)/C=C\CO | 53.1 ± 0.3 | 4.3 ± 0.3
C=C/C=C(/C=C)C(=O)Cl | C=CC(=C=O)/C=C\CCl | 34.2 ± 0.6 | 11.1 ± 0.6
C=C/C=C(\CO)C(=O)CC#N | C=C(/C=C\CO)C(=O)CC#N | 47.7 ± 0.8 | 3.5 ± 0.8
C=C/C=C(/C(C)=O)C(=O)B(O)O | CC(=O)C(=C=O)/C=C/CB(O)O | 75.6 ± 0.8 | -0.5 ± 0.8
C#CCC(=O)/C=C\C=C | C#CCC/C=C\C=C=O | 63.9 ± 0.4 | 4.0 ± 0.4
C=C/C=C(\C(=O)B(O)O)C(F)F | O=C=C(/C=C\CB(O)O)C(F)F | 33.0 ± 0.8 | 2.1 ± 0.8
C=C/C=C(/CC=C)C(=O)Cl | C=CCC(=C=O)/C=C\CCl | 35.9 ± 0.7 | 13.1 ± 0.7